Computed reactions and their energies (gas phase, electronic energies; relative to separate molecules; machine-learned potential, ±0.8 kcal/mol)

ClC1=C(Cl)B1.FSC1=CC1Br
→ FS[C@@]12C(Cl)=C(Cl)B[C@@H]1[C@H]2Br: ΔE = -72.5 kcal/mol
→ FS[C@@]1(B2C(Cl)=C2Cl)C[C@H]1Br: ΔE = -52.1 kcal/mol
→ F/[BH-]=C(Cl)\C(Cl)=[S+]/C1=CC1Br: ΔE = -82.1 kcal/mol